[R]C=C=C with cyanomethanide (hydrogen transfer between molecules): computed barriers for 13 substituents R (gas phase, electronic energies; relative to the pair in contact; products in contact; lowest routes found; machine-learned potential, ±0.03 eV)

R = 4-methoxyphenyl: C=C=Cc1ccc(OC)cc1.[CH2-]C#N → C=C=[C-]c1ccc(OC)cc1.CC#N

| R | barrier (eV) | reaction energy (eV) |
|---|---|---|
| amino | 0.71 | +0.41 |
| isopropyl | 0.45 | +0.10 |
| 4-methoxyphenyl | 0.53 | -0.05 |
| chloro | 0.15 | -0.36 |
| ethyl | 0.53 | +0.15 |
| methyl | 0.50 | +0.14 |
| trifluoromethoxy | 0.15 | -0.41 |
| 2-furyl | 0.31 | -0.15 |
| methoxymethyl | 0.47 | +0.05 |
| propargyl | 0.39 | -0.02 |
| isopropenyl | 0.29 | -0.21 |
| methoxy | 0.51 | +0.23 |
| formyl | 0.32 | -0.81 |